[1,3] hydrogen shift, calculated (electronic energies, gas phase; closed-shell steps only)

barrier, reaction energy in kcal/mol
CCC(CC)C(O)=S>>CCC(CC)C(=O)S  30.0 ± 0.6  -1.4 ± 0.6
OC1=NCC(F)C1>>O=C1CC(F)CN1  41.0 ± 0.5  -10.9 ± 0.5
COC1C=CCC(=O)N1>>COC1C=CCC(O)=N1  43.0 ± 0.6  9.2 ± 0.6
C[C@H]1C[Si@H](N=S)[C@@H](C)O1>>C[C@H]1C/[Si](=N\S)[C@@H](C)O1  43.1 ± 2.2  -2.5 ± 2.1
C=C(O)O[SiH2]C>>C[SiH2]OC(C)=O  48.6 ± 0.4  -25.7 ± 0.4
NC(N)=C=C=O>>N=C([NH3+])C#C[O-]  50.3 ± 0.4  31.6 ± 0.4
CCO/C(=C/OC)C(C)S>>CCO[C@H](/C=[O+]/C)[C@@H](C)[S-]  59.6 ± 2.1  44.6 ± 2.1
N/C=C/S>>NCC=S  59.8 ± 0.3  4.2 ± 0.3
C=C=C1CNC1=N>>C=C=C1CN=C1N  60.9 ± 0.5  0.0 ± 0.5
N/C=C/c1ccc(N)cc1>>N=CCc1ccc(N)cc1  64.4 ± 0.7  0.7 ± 0.7
C=C(N)C(C)(F)C/C=N/C>>C/N=C/CC(C)(F)C(C)=N  64.6 ± 0.7  -3.5 ± 0.7
N/C=C/CC(=O)O>>N=CCCC(=O)O  65.1 ± 0.5  -3.1 ± 0.5
CP(C)/C=C/N>>CP(C)CC=N  65.5 ± 0.4  0.4 ± 0.4
C[C@@H]1[C@@H](C)C(N)=CC[C@H]1C>>C[C@@H]1[C@@H](C)C(=N)CC[C@H]1C  65.6 ± 0.7  -3.6 ± 0.7
C=C(C)/C=C/N>>C=C(C)CC=N  66.1 ± 0.4  3.2 ± 0.4
CNB1CC(C)N1>>C/N=[B-]1\CC(C)[NH2+]1  67.3 ± 0.5  39.3 ± 0.5
C=C(Br)OCC(C)=O>>C=C(Br)O/C=C(\C)O  69.0 ± 0.6  11.3 ± 0.6
CC/C=N/C(Cl)(OC)OC>>C/C=C/NC(Cl)(OC)OC  70.0 ± 0.7  3.0 ± 0.7
O=C1OCCN=NC1O>>OC1=C(O)OCCN=N1  72.3 ± 0.7  9.1 ± 0.6
N/C=C/C(F)F>>[NH3+]/C=[C-]/C(F)F  72.7 ± 0.4  65.1 ± 0.4
N/C=C/C1CCC1>>[NH3+]/C=[C-]/C1CCC1  73.0 ± 0.5  68.4 ± 0.5
C=C(C)/C=C/N>>C=C(C)/[C-]=C/[NH3+]  74.1 ± 0.4  69.8 ± 0.4
CCN(CC)OC/C=C(\C)N>>CCN(CC)OC/[C-]=C(\C)[NH3+]  74.9 ± 0.8  69.8 ± 0.8
COC(F)(F)C(C)=C=O>>C=C(C=O)C(F)(F)OC  75.3 ± 0.6  1.4 ± 0.6
CS/N=C1\OCOC1CS>>CSNC1=C(CS)OCO1  82.7 ± 0.7  18.1 ± 0.7